[1,5] shift of a group: 12 computed examples (gas phase, no zero-point energy; closed-shell steps only; from a machine-learned potential)

(barrier, reaction energy; kJ/mol)
C=N/C=C1\OCCC1C=O>>O=CC/N=C\C1=CCCO1  300 ± 3  +10 ± 3
C#C/C=C\C(F)SC>>CS/C=C\C=C=CF  277 ± 2  +6 ± 2
C[S+](/C=C/C=O)O[B-](F)(F)F>>C[S+]([CH-]C(F)C=O)OB(F)F  190 ± 3  +148 ± 3
CO/C(CCl)=N/C#CCO>>C=C(N=C=C(Cl)CO)OC  233 ± 3  +25 ± 3
C=C1CNC(F)=N1>>N=C(F)N=C1CC1  252 ± 2  +133 ± 2
CC1=C(C(F)=C=C=O)CN1>>CC(=N)C1=C(F)C(=C=O)C1  150 ± 3  -45 ± 3
N#C/C(O)=C\C1(F)CC1>>OC1=C=NCCC(F)=C1  213 ± 9  +82 ± 3
C#C/C=C\C(F)SC>>CSC=C=C/C=C/F  191 ± 2  -3 ± 2
FC#C/N=C1\CN1>>N=C1CC(F)=C=N1  165 ± 2  -68 ± 9
CC1=CC=CCN1O>>CC1=NCC(O)C=C1  157 ± 9  -149 ± 2
OC1=NC=NC(F)S1>>OC1(F)N=CN=CS1  191 ± 2  +16 ± 2
CO/C(CCl)=N/C#CCO>>C=C=C=NC(O)(CCl)OC  330 ± 3  +26 ± 3